Loss of hydrogen fluoride, calculated reaction energy and barrier (gas phase, no zero-point energy; products apart; closed-shell steps only; ±0.6 kcal/mol)

reaction energy, barrier in kcal/mol
- FCC1CCCC1 → C1C[C@@H]2C[C@H]1C2.F: 21.9, 93.1
- CP(C)[C@H]1CC[C@@H](C(F)(F)F)C1 → CP(C)C1CCC(=C(F)F)C1.F: 30.3, 77.5
- CO/C(F)=C/C(C)(C)F → C=C(C)/C=C(\F)OC.F: 11.4, 53.1
- C=C[C@H](Cl)[C@@](O)(F)CP → C=C/C(Cl)=C(/O)CP.F: 12.8, 53.3
- CC1=CC(F)PC1 → CC1=CC=PC1.F: 2.0, 46.5
- FC[C@H]1CC[C@H](Br)C1 → C=C1CCC(Br)C1.F: 12.1, 64.5